Calculated reaction path (electronic energies, gas phase; from a machine-learned potential, ±0.6 kcal/mol)

CC(=O)C#CN(C)N → CC(O)=C=C1NN1C

Start (Å)
C -0.401 3.054 -0.558
C 0.229 1.932 -1.342
O 0.673 2.084 -2.463
C 0.285 0.659 -0.670
C 0.334 -0.399 -0.074
N 0.455 -1.575 0.539
C -0.490 -1.903 1.595
N 0.800 -2.694 -0.270
H 0.216 3.274 0.313
H -1.384 2.757 -0.197
H -0.475 3.935 -1.189
H -1.454 -2.217 1.188
H -0.630 -1.023 2.216
H -0.072 -2.708 2.189
H 0.306 -2.626 -1.154
H 1.789 -2.623 -0.473

Saddle point (Å), 56.2 kcal/mol above the start
C 0.276 2.928 -0.920
C 0.144 1.476 -0.635
O 0.051 0.711 -1.689
C 0.097 0.941 0.651
C 0.196 -0.331 0.764
N 0.263 -1.614 0.929
C -0.843 -2.446 1.370
N 0.639 -1.672 -0.502
H 0.943 3.385 -0.194
H -0.704 3.394 -0.802
H 0.623 3.095 -1.936
H -1.675 -2.363 0.670
H -1.149 -2.117 2.359
H -0.498 -3.474 1.410
H 0.163 -0.260 -1.372
H 1.656 -1.726 -0.454

Product (Å), +21.7 kcal/mol from the start
C 0.107 2.811 -0.757
C -0.391 1.419 -0.946
O -1.466 1.385 -1.793
C 0.114 0.344 -0.382
C 0.654 -0.677 0.192
N 0.682 -1.496 1.317
C -0.407 -2.466 1.393
N 1.531 -1.771 0.060
H 0.944 2.828 -0.067
H -0.696 3.437 -0.371
H 0.418 3.224 -1.716
H -0.744 -2.770 0.402
H -1.229 -1.995 1.933
H -0.066 -3.334 1.950
H -1.741 0.470 -1.893
H 2.472 -1.485 0.326

Changing bonds at start, saddle and product (Å; atoms numbered as listed): N8–H15 1.02, 1.73, 4.42; O3–H15 4.90, 1.03, 0.96; C5–N8 2.35, 1.90, 1.41


CO[C@]12NC[C@H]1CO2 → C=CCNC(=O)OC

Start (Å)
C 1.954 0.143 1.449
O 0.586 -0.215 1.610
C -0.197 0.119 0.550
N -1.580 -0.278 0.731
C -1.574 -1.016 -0.564
C -0.199 -0.426 -0.904
C -0.201 1.060 -1.271
O -0.044 1.467 0.115
H 2.075 1.223 1.459
H 2.485 -0.303 2.284
H 2.347 -0.258 0.512
H -1.725 -0.846 1.554
H -2.399 -0.744 -1.220
H -1.538 -2.099 -0.449
H 0.565 -1.062 -1.335
H 0.644 1.399 -1.866
H -1.136 1.429 -1.690

Saddle point (Å), 27.2 kcal/mol above the start
C 1.711 0.768 2.063
O 0.537 -0.030 1.854
C -0.006 0.018 0.652
N -1.224 -0.572 0.575
C -1.461 -1.165 -0.751
C -0.232 -0.797 -1.517
C -0.026 0.660 -1.513
O 0.374 1.012 -0.118
H 1.466 1.824 2.007
H 2.053 0.507 3.058
H 2.463 0.521 1.319
H -1.444 -1.127 1.388
H -2.411 -0.768 -1.139
H -1.556 -2.243 -0.637
H -0.066 -1.302 -2.461
H 0.797 0.999 -2.132
H -0.910 1.291 -1.684

Product (Å), -47.5 kcal/mol from the start
C 1.582 0.675 2.688
O 0.739 -0.287 2.053
C 0.018 0.213 1.026
N -0.795 -0.747 0.514
C -1.447 -0.530 -0.766
C -0.547 -0.809 -1.933
C -0.115 0.135 -2.767
O 0.077 1.358 0.645
H 0.985 1.451 3.162
H 2.145 0.120 3.431
H 2.250 1.133 1.964
H -0.625 -1.685 0.827
H -1.779 0.505 -0.790
H -2.328 -1.171 -0.798
H -0.230 -1.837 -2.069
H 0.541 -0.099 -3.592
H -0.405 1.168 -2.635

Changing bonds at start, saddle and product (Å; atoms numbered as listed): C3–C6 1.55, 2.33, 3.18; C7–O8 1.45, 1.49, 3.63


CS(=O)(=O)C/N=C/CN → C=S(=O)(O)C/N=C/CN ([1,3] hydrogen shift)

Start (Å)
C -0.954 -0.166 1.206
N 0.266 -0.296 0.875
C 0.508 -0.909 -0.404
C -1.352 0.521 2.481
N -0.279 1.044 3.299
S 0.604 0.402 -1.635
C 0.852 -0.506 -3.129
O 1.767 1.198 -1.395
O -0.693 1.015 -1.693
H -1.767 -0.543 0.577
H 1.466 -1.425 -0.410
H -0.293 -1.576 -0.742
H -2.031 1.334 2.213
H -1.951 -0.179 3.068
H 0.269 1.693 2.748
H 0.361 0.293 3.527
H 1.798 -1.039 -3.071
H 0.018 -1.182 -3.287
H 0.889 0.238 -3.920

Saddle point (Å), 63.5 kcal/mol above the start
C -0.932 -0.054 1.113
N 0.302 -0.286 0.918
C 0.634 -0.988 -0.301
C -1.399 0.702 2.325
N -0.404 0.988 3.335
S 0.841 0.161 -1.665
C 0.973 -0.544 -3.196
O 1.818 1.149 -1.340
O -0.589 0.653 -1.912
H -1.703 -0.366 0.400
H 1.593 -1.490 -0.197
H -0.129 -1.695 -0.639
H -1.836 1.639 1.969
H -2.226 0.147 2.775
H 0.390 1.442 2.899
H -0.041 0.119 3.703
H 1.973 -0.518 -3.611
H 0.493 -1.520 -3.223
H -0.279 0.378 -3.041

Product (Å), +45.9 kcal/mol from the start
C -1.053 -0.304 1.145
N 0.176 -0.247 0.835
C 0.585 -0.998 -0.320
C -1.610 0.480 2.299
N -0.667 1.269 3.062
S 1.132 0.071 -1.667
C 1.393 -0.612 -3.092
O 2.182 0.898 -1.159
O -0.283 0.806 -1.788
H -1.766 -0.911 0.573
H 1.476 -1.584 -0.098
H -0.191 -1.643 -0.747
H -2.390 1.135 1.899
H -2.129 -0.211 2.967
H -0.126 1.841 2.425
H 0.010 0.653 3.492
H 2.427 -0.803 -3.323
H 0.587 -1.169 -3.542
H -0.274 1.246 -2.651

Changing bonds at start, saddle and product (Å; atoms numbered as listed): C7–H19 1.09, 1.56, 2.53; O9–H19 2.84, 1.20, 0.97